Calculated reactions, lowest barriers found (gas phase, electronic energies; reactants and products apart; closed-shell steps only; machine-learned potential)

**C=NC(=C)C/C(C)=C\C**

| product | reaction energy (kJ/mol) | barrier (kJ/mol) |
|---|---|---|
| C/C=C(/C)CC1=NCC1 | +5 ± 3 | 161 ± 3 |
| C=C1CC(=C)C(C)CN1 | -76 ± 3 | 188 ± 3 |
| C/C=C1/CCN=C(C)C1 | -99 ± 3 | 249 ± 9 |


**C[C@@H]1N2C(=N)[C@@]12C**

| product | reaction energy (kJ/mol) | barrier (kJ/mol) |
|---|---|---|
| C/C=C(\C)N=C=N | -145 ± 2 | 113 ± 2 |
| CC1=NC(=N)C1C | -120 ± 2 | 218 ± 9 |
| C[C@@H]1N[C@@]1(C)C#N | -135 ± 2 | 260 ± 2 |
| C=C1C(=N)NC1C | -106 ± 2 | 266 ± 2 |
| C[C@@H]1[C@H](C)N1C#N | -105 ± 2 | 291 ± 2 |


**FC1=NC=CNO1**

| product | reaction energy (kJ/mol) | barrier (kJ/mol) |
|---|---|---|
| N=C/C=N\C(=O)F | -184 ± 2 | 49 ± 2 |


**C=CC(=C)SCC**

| product | reaction energy (kJ/mol) | barrier (kJ/mol) |
|---|---|---|
| CCSC1=CCC1 | +30 ± 2 | 179 ± 2 |
| C=C.C=CC(C)=S | +87 ± 2 | 196 ± 2 |
| C=C[C-](C)/[S+]=C/C | +129 ± 2 | 298 ± 9 |
| C=CC(=S)CCC | -19 ± 2 | 304 ± 9 |


**CS/C=N\Br.S=C1BOC1**

| product | reaction energy (kJ/mol) | barrier (kJ/mol) |
|---|---|---|
| CSC(NBr)/[S+]=C1\[BH-]2OC21 | +8 ± 3 | 145 ± 3 |
| CSCN(Br)/[S+]=C1\[BH-]2OC21 | +51 ± 3 | 185 ± 3 |


**C=NBNC(C)(N=C)OC**

| product | reaction energy (kJ/mol) | barrier (kJ/mol) |
|---|---|---|
| C=NBN/C(C)=N/C.C=O | +34 ± 3 | 178 ± 3 |
| C=NB/N=C(\C)N=C.CO | +85 ± 3 | 228 ± 3 |
| C=N.C=NB/N=C(/C)OC | +65 ± 3 | 265 ± 3 |
| C.C=NB/N=C(\N=C)OC | +123 ± 3 | 444 ± 3 |


**C=C(S)CCC.OC#C[SiH3]**

| product | reaction energy (kJ/mol) | barrier (kJ/mol) |
|---|---|---|
| CCCC(C)(S)C([SiH3])=C=O | -214 ± 3 | 50 ± 3 |
| CCCC(S)CC([SiH3])=C=O | -210 ± 3 | 85 ± 3 |
| CCCC(=S)C/C(O)=C/[SiH3] | -192 ± 3 | 92 ± 3 |


**Cc1oc(P)c(C(C)N)c1S**

| product | reaction energy (kJ/mol) | barrier (kJ/mol) |
|---|---|---|
| CC1=C(S)[C@@]2([C@H](C)N)P[C@H]2O1 | +53 ± 3 | 216 ± 3 |
| C/C(O)=C(\S)C(=C=P)C(C)N | +129 ± 3 | 325 ± 3 |
| CC=N.Cc1oc(P)cc1S | +82 ± 3 | 421 ± 3 |


**C[C@@H](F)[C@]1(C)C=COC1=O**

| product | reaction energy (kJ/mol) | barrier (kJ/mol) |
|---|---|---|
| C/C(=C/C=O)C(=O)C(C)F | +79 ± 3 | 232 ± 3 |
| C=CF.CC1=CCOC1=O | +95 ± 3 | 256 ± 3 |
| C=CC1(C)C=COC1=O.F | +70 ± 3 | 259 ± 3 |
| CC(=C=O)[C@@H](C=O)[C@@H](C)F | +102 ± 3 | 314 ± 3 |
| C[C@@H](F)[C@]12C[C@H]1COC2=O | +21 ± 3 | 383 ± 9 |


**CCC(C)=C=C=COC**

| product | reaction energy (kJ/mol) | barrier (kJ/mol) |
|---|---|---|
| C=C(C#CCOC)CC | -11 ± 2 | 282 ± 2 |


**C=C(OCO)[C@@H](S)[C@@H](C)N**

| product | reaction energy (kJ/mol) | barrier (kJ/mol) |
|---|---|---|
| C=O.CC(=O)[C@@H](S)[C@@H](C)N | +17 ± 3 | 143 ± 3 |
| C[C@@H](N)[C@@H]1S[C@@]1(C)OCO | -20 ± 3 | 179 ± 3 |
| C=C(O)[C@@H](S)[C@@H](C)N.C=O | +45 ± 3 | 221 ± 3 |
| C/C(=C/S)OCO.C=CN | +99 ± 3 | 252 ± 3 |
| C[C@H]1N[C@@](C)(OCO)[C@H]1S | +13 ± 3 | 300 ± 3 |
| C#C[C@@H](S)[C@@H](C)N.OCO | +132 ± 3 | 355 ± 3 |


**O=C(Cl)[C@@]1(F)CCC2=N[C@@H]21**

| product | reaction energy (kJ/mol) | barrier (kJ/mol) |
|---|---|---|
| [C-]#[N+][C@H]1CC[C@]1(F)C(=O)Cl | -70 ± 3 | 220 ± 3 |
| F.O=C(Cl)C1=CCC2=NC12 | +43 ± 3 | 266 ± 3 |
| C=CC1=NC1/C(F)=C(\O)Cl | +50 ± 3 | 309 ± 3 |